Reactions found by calculation (gas phase, no zero-point energy; products apart, ions in contact; ±2 kJ/mol)

C=C[C@:1]1(Cl)[O:2][CH2:3]N=C[C@@H:4]1N>>C=C[C:1](Cl)=[O:2].N/[CH:4]=C/N=[CH2:3]
broken C1–C4, O2–C3
reaction energy 73 kJ/mol, activation energy 196 kJ/mol

N[C@@H]1[C@](Cl)([CH:2]=[CH2:1])O[CH2:3]N=[CH:4]1>>N[C@@H]1[C@@]2(Cl)O[CH:3]=N[C@@H:4]1[C@@H:2]2[CH3:1]
broken C3–H5; formed C1–H5, C2–C4
reaction energy -11 kJ/mol, activation energy 212 kJ/mol

C=C[C@]1(Cl)O[CH2:1]N=C[C@@H:2]1[NH2:3]>>C=CC1(Cl)O[CH:1]=NC=[CH:2]1.[NH3:3]
broken C1–H4, C2–N3; formed N3–H4
reaction energy 33 kJ/mol, activation energy 237 kJ/mol

C=C[C@]1(Cl)OC[N:1]=[CH:2][C@@H]1[NH2:3]>>C=C[C@]1(Cl)OC[NH:1][C@H:2]2[C@@H]1[NH:3]2
broken N3–H4; formed N1–H4, C2–N3
reaction energy 63 kJ/mol, activation energy 297 kJ/mol

CC/N=N/[CH:1]([NH2:2])[F:3]>>CC/N=N/[CH:1]=[NH:2].[FH:3]
broken C1–F3, N2–H4; formed F3–H4
reaction energy 62 kJ/mol, activation energy 201 kJ/mol

C[CH2:1]/N=[N:2]/C(N)F>>C/[CH:1]=N/[NH:2]C(N)F
broken C1–H3; formed N2–H3
reaction energy -17 kJ/mol, activation energy 287 kJ/mol

CC/[N:1]=N/[CH:2](N)F>>CC[NH:1]/N=[C:2](\N)F
broken C2–H3; formed N1–H3
reaction energy -22 kJ/mol, activation energy 290 kJ/mol

C/[CH:3]=[CH:2]/C(N)C[BH2:1]>>C[CH2:3][C@@H:2]1[C@H](N)C[BH:1]1
broken B1–H4; formed B1–C2, C3–H4
reaction energy -12 kJ/mol, activation energy 56 kJ/mol

C/[CH:3]=[CH:2]/C(N)C[BH2:1]>>C[C@@H:3]1[BH:1]C[C@@H](N)[CH2:2]1
broken B1–H4; formed B1–C3, C2–H4
reaction energy -96 kJ/mol, activation energy 64 kJ/mol

C/C=[CH:3]/C(N)[CH2:2][BH2:1]>>C/C=[C:3](/C(N)[CH3:2])[BH2:1]
broken B1–C2, C3–H4; formed B1–C3, C2–H4
reaction energy -19 kJ/mol, activation energy 270 kJ/mol

N#[C:3][CH2:2]C1C(=O)OC([O-])=[C:1]1CF>>N#[C-:3].O=C1OC(=O)[C@@:1]2(CF)[C@@H]1[CH2:2]2
broken C2–C3; formed C1–C2
reaction energy 109 kJ/mol, activation energy 218 kJ/mol